Easiest reactions found, calculated (gas phase, no zero-point energy; reactants and products apart; from a machine-learned potential, ±2 kJ/mol)

[SiH3]CCl.c1ccoc1

| product | reaction energy (kJ/mol) | barrier (kJ/mol) |
|---|---|---|
| ClC[SiH2]C1C=CCO1 | -29 | 156 |
| [SiH3][C@@H](Cl)[C@H]1C=CCO1 | -21 | 246 |
| [SiH3][C@@H](Cl)[C@@H]1C=CCO1 | -20 | 256 |
| ClC[SiH2]C1CC=CO1 | -41 | 292 |
| ClC[SiH2]c1ccoc1.[H][H] | +2 | 294 |

* * *

C/C(N)=N\C(=O)O

| product | reaction energy (kJ/mol) | barrier (kJ/mol) |
|---|---|---|
| C=C(N)N=C(O)O | +92 | 137 |
| CC(=N)NC(=O)O | -10 | 167 |
| C=C(N)N=C=O.O | +125 | 223 |